Computed reactant, transition state and product (gas phase, no zero-point energy; machine-learned potential, ±0.7 kcal/mol)

CCC1OCC(C)=CN1C → C=C(C)/C=N/C.CCC=O (retro-[4+2] cycloaddition)

Start (Å)
C 0.802 -2.038 -1.976
C 0.581 -0.545 -2.171
C 0.309 0.189 -0.873
O 1.466 0.079 -0.086
C 1.416 0.890 1.076
C 0.096 0.779 1.775
C -0.004 1.312 3.168
C -0.917 0.169 1.150
N -0.830 -0.359 -0.145
C -2.076 -0.290 -0.886
H 1.632 -2.211 -1.295
H 1.030 -2.520 -2.925
H -0.080 -2.511 -1.550
H 1.468 -0.084 -2.608
H -0.239 -0.363 -2.867
H 0.115 1.259 -1.076
H 1.636 1.935 0.820
H 2.220 0.533 1.722
H 0.679 0.791 3.843
H -1.016 1.203 3.554
H 0.257 2.372 3.206
H -1.872 0.026 1.641
H -2.046 -0.960 -1.742
H -2.888 -0.610 -0.237
H -2.298 0.725 -1.243

Saddle point (Å), 39.5 kcal/mol above the start
C 1.313 -1.482 -1.837
C 0.595 -0.200 -2.219
C 0.296 0.734 -1.055
O 1.253 1.126 -0.304
C 1.263 -0.050 1.379
C 0.076 0.344 1.944
C -0.012 1.226 3.157
C -1.064 0.125 1.152
N -0.943 -0.181 -0.120
C -2.159 -0.437 -0.873
H 2.236 -1.259 -1.303
H 1.567 -2.058 -2.725
H 0.685 -2.104 -1.199
H 1.216 0.385 -2.902
H -0.329 -0.423 -2.756
H -0.425 1.520 -1.333
H 2.210 0.244 1.808
H 1.272 -0.892 0.707
H 0.696 0.922 3.925
H -1.013 1.188 3.587
H 0.195 2.267 2.901
H -2.061 0.292 1.564
H -2.102 -1.414 -1.351
H -3.033 -0.419 -0.221
H -2.289 0.315 -1.652

Product (Å), 16.3 kcal/mol from the start
C 2.289 -1.065 -2.286
C 1.138 -0.086 -2.424
C 1.154 1.005 -1.392
O 2.030 1.160 -0.576
C 0.757 -0.469 1.958
C -0.425 0.115 2.177
C -0.758 0.845 3.444
C -1.495 0.076 1.162
N -1.311 -0.295 -0.040
C -2.469 -0.295 -0.910
H 3.245 -0.551 -2.345
H 2.249 -1.819 -3.069
H 2.248 -1.568 -1.321
H 1.143 0.405 -3.402
H 0.171 -0.586 -2.341
H 0.299 1.703 -1.429
H 1.544 -0.426 2.697
H 0.952 -0.980 1.027
H 0.067 0.796 4.150
H -1.644 0.420 3.919
H -0.973 1.897 3.244
H -2.488 0.399 1.501
H -2.649 -1.310 -1.264
H -3.375 0.079 -0.422
H -2.260 0.319 -1.787

Changing bonds at start, saddle and product (Å; atoms numbered as listed): C3–N9 1.46, 1.80, 3.10; O4–C5 1.42, 2.05, 3.27